Calculated reaction energies (gas phase, no zero-point energy; products apart, ions in contact)

FN(Br)C1=CC1

| product | reaction energy (kJ/mol) | kind |
|---|---|---|
| C=C[C]N(F)Br | -48 ± 2 | ring opening |
| C=CC#[N+]Br.[F-] | -63 ± 2 | loss of fluoride |
| FC1C/C1=N/Br | -263 ± 2 | [1,3] shift of a group |

CCC1C=NCB1C=O

| product | reaction energy (kJ/mol) | kind |
|---|---|---|
| CC/C=C/N=C\BC=O | 95 ± 3 |  |
| C=N/C=C(\BC=O)CC | 85 ± 3 |  |
| CC[C@@H]1C=NC[C@H]2OB12 | -17 ± 3 |  |
| CCC1CN=CB1C=O | 5 ± 3 |  |
| CC[C@@H]1C=NCB2O[C@H]21 | -14 ± 3 |  |
| C=C.O=CB1C=CNC1 | 49 ± 3 | loss of ethylene |

C[C@@H](O)[C@@H](NS)C(=N)CO

| product | reaction energy (kJ/mol) | kind |
|---|---|---|
| CC=O.N/C(=C\NS)CO | 78 ± 3 | loss of acetaldehyde |
| C[C@@H](O)[C@H]1NSN[C@@H]1CO | -13 ± 3 |  |
| CC=O.N=C(CO)CNS | 72 ± 3 | loss of acetaldehyde |
| C.N=C(CO)/C(=C\O)NS | 85 ± 3 | loss of methane |

CNCC(C)=S

| product | reaction energy (kJ/mol) | kind |
|---|---|---|
| CN[C@@H]1S[C@@H]1C | -11 ± 2 |  |
| C=C(C)S.C=N | 81 ± 2 |  |
| C=[NH+]CC(C)[S-] | 179 ± 9 | [1,4] hydrogen shift |
| CN/C=C(\C)S | -1 ± 2 | [1,3] hydrogen shift |
| C=C(S)CNC | 13 ± 2 | [1,3] hydrogen shift |